Computed reactions and barriers (electronic energies, gas phase; products apart; machine-learned potential)

reactant: CC(C)(N)C(C)([NH2:1])[SiH3:2]
product: CC(C)(N)C(C)([NH3+:1])[SiH2-:2]
bonds: broken Si2–H3; formed N1–H3
reaction energy: 1.69 ± 0.02 eV
barrier: 2.18 ± 0.02 eV

reactant: C[C:2](N)([CH3:1])[C:3](C)([SiH3])[NH2:4]
product: C[C-:3]([SiH3])[NH3+:4].C[C:2](N)=[CH2:1]
bonds: broken C1–H5, C2–C3; formed N4–H5
reaction energy: 3.46 ± 0.03 eV
barrier: 3.20 ± 0.03 eV

reactant: CC(C)(N)[C:1]([SiH3])([CH3:2])[NH2:3]
product: CC(C)(N)[C:1]([SiH3])=[NH:3].[CH4:2]
bonds: broken C1–C2, N3–H4; formed C2–H4
reaction energy: 0.50 ± 0.02 eV
barrier: 3.35 ± 0.09 eV

reactant: CC(N)([SiH3])[C:2](C)([CH3:1])[NH2:3]
product: CC(N)([SiH3])[C:2](C)=[NH:3].[CH4:1]
bonds: broken C1–C2, N3–H4; formed C1–H4
reaction energy: 0.53 ± 0.02 eV
barrier: 3.67 ± 0.09 eV

reactant: C[C:1](C)([NH2:2])[C:3](C)(N)[SiH3]
product: C[C:1](C)=[NH:2].C[CH:3](N)[SiH3]
bonds: broken C1–C3, N2–H4; formed C3–H4
reaction energy: 0.73 ± 0.02 eV
barrier: 4.25 ± 0.02 eV

reactant: C[C:1](C)(N)[C:2](C)([SiH3])[NH2:3]
product: C[C:2]([SiH3])=[NH:3].C[CH:1](C)N
bonds: broken C1–C2, N3–H4; formed C1–H4
reaction energy: 0.79 ± 0.02 eV
barrier: 4.32 ± 0.02 eV